Computed reactions and their energies (gas phase, no zero-point energy; relative to separate molecules; ±1.8 kJ/mol)

Reactions of C=CBr.c1ccoc1

| product | reaction energy (kJ/mol) | kind |
|---|---|---|
| Br[C@H]1C[C@H]2C=C[C@@H]1O2 | -64 | [4+2] cycloaddition |
| Br[C@H]1C[C@@H]2C=C[C@H]1O2 | -61 | [4+2] cycloaddition |
| Br/C=C/C1C=CCO1 | -17 | addition |
| C=C(Br)C1C=CCO1 | -26 | addition |


Reactions of C=CC1CO1.c1ccoc1

| product | reaction energy (kJ/mol) | kind |
|---|---|---|
| C1=C[C@H]2O[C@@H]1C[C@H]2[C@@H]1CO1 | -54 | [4+2] cycloaddition |
| C1=C[C@H]2O[C@@H]1C[C@H]2[C@H]1CO1 | -51 | [4+2] cycloaddition |
| C1=COC(C/C=C2/CO2)C1 | -6 | addition |
| C1=CC(C/C=C2\CO2)CO1 | 8 | addition |
| C=C([C@H]1C=CCO1)[C@H]1CO1 | -16 | addition |
| C=C[C@]1([C@@H]2C=CCO2)CO1 | -28 | addition |